Calculated reaction energies (gas phase, no zero-point energy; reactants and products apart; from a machine-learned potential)

Start: C=CBCO
- BC(C)C=O: ΔE -0.17 ± 0.02 eV
- C=CB1CO1.[H][H]: ΔE 0.35 ± 0.02 eV
- [OH+]=C[BH-]1CC1: ΔE 0.38 ± 0.02 eV
- CC=BCO: ΔE 0.76 ± 0.02 eV
- OCC1BC1: ΔE 0.81 ± 0.02 eV
- CC1BCO1: ΔE 0.65 ± 0.02 eV

Start: C/N=C/OCl.OC1=COCC1
- CNC=O.OC1(Cl)[C]OCC1: ΔE -1.19 ± 0.03 eV
- C=N[C@H](OCl)[C@@]1(O)CCOC1: ΔE -0.86 ± 0.03 eV
- C=N[C@H](OCl)[C@@H]1OCC[C@H]1O: ΔE -0.88 ± 0.03 eV
- CN[C@H](OCl)[C@@H]1OCC=C1O: ΔE -0.91 ± 0.03 eV